[1,4] hydrogen shift, calculated barrier and reaction energy (gas phase, no zero-point energy; closed-shell steps only; machine-learned potential)

barrier, reaction energy in eV
CO/C(C)=C(\C)C(C)F | C=[O+][C-](C)[C@H](C)[C@@H](C)F | 3.60 ± 0.09 | 1.90 ± 0.03
CSC(=O)C(O)(S)CCBr | C[SH+]C(=O)C([O-])(S)CCBr | 2.13 ± 0.03 | 2.05 ± 0.03
FC1CC=C1NS | FC1CC/C1=[NH+]\[S-] | 1.40 ± 0.02 | -0.02 ± 0.02
N#C/C=C/PC(=O)N=S | N#C/C=C/P=C(\[O-])N=[SH+] | 0.91 ± 0.09 | 0.01 ± 0.09
C=CNC(=O)/C(C)=N/C | C=C/N=C([O-])\C(C)=[NH+]\C | 2.00 ± 0.03 | 1.51 ± 0.03
N=C1C2CCCNN12 | NC1=[N+]2[N-]CCCC12 | 1.81 ± 0.02 | 1.28 ± 0.03
C#CN(O)[C@H]1O[C@@H]1C | C=C=[N+]([O-])[C@H]1O[C@@H]1C | 2.40 ± 0.03 | 0.15 ± 0.02
CN(C)C(=C=O)C(=O)S | C=[N+](C)/C(C=O)=C(\[O-])S | 1.42 ± 0.03 | 0.22 ± 0.03
C=C(NP)/C(S)=N\SC | CS/N=C(S)\C(C)=[NH+]/[PH-] | 2.52 ± 0.03 | 0.67 ± 0.03
C=C=C(C#N)SN | C=C[C-](C#N)[S+]=N | 1.64 ± 0.02 | -0.02 ± 0.02